Isomers by computed energy, kcal/mol (electronic energies, gas phase; best shapes found; ±0.6 kcal/mol)

| isomer | energy |
|---|---|
| CC1(F)C(=O)NCC1=C=NN | 0.0 |
| CC1(F)C(=C=NN)CN=C1O | 10.1 |
| C=NC(=O)C(C)(F)C=C=NN | 26.6 |
| CC(F)(C=O)C(=C=NN)C=N | 26.7 |
| C[C@@]1(F)C(=O)N2C[C@@]21/C=N\N | 27.1 |

| isomer | energy |
|---|---|
| CC(=O)O[SiH2]OCS | 0.0 |
| CC(=O)SCO[SiH2]O | 1.9 |
| CC1O[SiH2]OCSO1 | 23.6 |
| C=C(O)O[SiH2]OCS | 27.3 |

| isomer | energy |
|---|---|
| C/N=C(/N)OC(C)NC | 0.0 |
| C=N[C@H](N)O[C@H](C)NC | 15.1 |
| CN[C@@H](C)O[C@H]1NN1C | 44.6 |

| isomer | energy |
|---|---|
| CN(C=O)OC(F)(F)F | 0.0 |
| CN1OC(F)(F)OC1F | 4.1 |
| CC(N=O)OC(F)(F)F | 17.8 |
| CO/N=C\OC(F)(F)F | 18.6 |
| C/[N+]([O-])=C/OC(F)(F)F | 23.4 |
| [CH2-]/[N+](O)=C/OC(F)(F)F | 56.0 |